Computed reactions and their energies (gas phase, electronic energies; reactants and products apart; ±0.03 eV)

Reactions of C=C1[C@@H](O)N(C)[C@H](F)C[C@@H]1C

| product | reaction energy (eV) | kind |
|---|---|---|
| C=C(C=O)[C@@H](C)C[C@@H](F)NC | 0.17 |  |
| C/N=C(\F)CC(C)/C(C)=C/O | 0.27 |  |
| C=C1C(C)[CH-]C(F)[NH+](C)C1O | 3.03 | hydrogen shift |
| C=CC[C@@H](F)N(C)[C@H](O)C=C | 0.94 |  |


Reactions of CC(=C=S)N=O.NN1CC1(O)Br

| product | reaction energy (eV) | kind |
|---|---|---|
| C/C(N=O)=C(/S)OC1(Br)CN1N | -0.67 | addition |


Reactions of C=C(C)C#CCOCC

| product | reaction energy (eV) | kind |
|---|---|---|
| C=C=CC(=C)C.CC=O | 0.06 | loss of acetaldehyde |